Calculated reactions (gas phase, no zero-point energy; relative to separate molecules; from a machine-learned potential, ±0.8 kcal/mol)

reactant: C[C:3](=O)[O:2]C(Cc1ccc(C#N)cc1)=[O:1].C[OH:4]
product: C[C:3](=O)[O:4]C.N#Cc1ccc(CC([OH:1])=[O:2])cc1
bonds: broken O2-C3, O4-H5; formed O1-H5, C3-O4
barrier: 13 kcal/mol

reactant: C#CCC(=O)O[C:1](C)=[O:2].C[OH:3]
product: C#CCC(=O)O[C:1](C)([OH:2])[O:3]C
bonds: broken O3-H4; formed C1-O3, O2-H4
barrier: 35 kcal/mol

reactant: CC(=O)OC(=O)C[C:1]#[CH:2].C[OH:3]
product: CC(=O)OC(=O)C[C:1](=[CH2:2])[O:3]C
bonds: broken O3-H4; formed C1-O3, C2-H4
barrier: 48 kcal/mol

reactant: C[C:3](=O)[O:2]C(CN)=[O:1].C[OH:4]
product: C[C:3](=O)[O:4]C.NCC([OH:1])=[O:2]
bonds: broken O2-C3, O4-H5; formed O1-H5, C3-O4
barrier: 16 kcal/mol

reactant: C[C:1](OC(=O)CN)=[O:2].C[OH:3]
product: C[C:1](OC(=O)CN)([OH:2])[O:3]C
bonds: broken O3-H4; formed C1-O3, O2-H4
barrier: 35 kcal/mol

reactant: C[C:2](=O)[O:1]C(=O)CN.O[CH3:3]
product: C[C:2](=O)[CH2:3]O.NCC(=O)[OH:1]
bonds: broken O1-C2, C3-H4; formed O1-H4, C2-C3
barrier: 56 kcal/mol

reactant: C[C:3](=O)[O:2]C(CC=O)=[O:1].C[OH:4]
product: C[C:3](=O)[O:4]C.O=CCC([OH:1])=[O:2]
bonds: broken O2-C3, O4-H5; formed O1-H5, C3-O4
barrier: 14 kcal/mol

reactant: CC(=O)[O:2][C:1](=O)CC=O.C[OH:3]
product: CC(=O)[OH:2].C[O:3][C:1](=O)CC=O
bonds: broken C1-O2, O3-H4; formed C1-O3, O2-H4
barrier: 36 kcal/mol

reactant: CC(=O)O[C:1](C)=[O:2].C[N:3]=[N+]=[N-:4]
product: CC(=O)O[C:1]1(C)[O:2][N:4]=N[N:3]1C
bonds: formed C1-N3, O2-N4
barrier: 25 kcal/mol

reactant: CC(=O)O[C:1](C)=[O:2].C[N:3]=[N+]=[N-:4]
product: CC(=O)O[C:1]1(C)[O:2][N:3](C)N=[N:4]1
bonds: formed C1-N4, O2-N3
barrier: 36 kcal/mol

reactant: CC(=O)[O:1][C:2](C)=O.[N-]=[N+]=N[CH3:3]
product: CC(=O)[OH:1].C[C:2](=O)[CH2:3]N=[N+]=[N-]
bonds: broken O1-C2, C3-H4; formed O1-H4, C2-C3
barrier: 68 kcal/mol

reactant: CC(=O)O[C:1](=O)[CH3:2].CN=[N+]=[N-:3]
product: C/N=N/[N:3]([C:1](=O)OC(C)=O)[CH3:2]
bonds: broken C1-C2; formed C1-N3, C2-N3
barrier: 71 kcal/mol

reactant: CC(=O)OC(=O)Cc1c[cH:1][cH:2]s1.C[N:3]=[N+]=[N-:4]
product: CC(=O)OC(=O)CC1=C[C@H:1]2[C@@H:2](S1)[N:4]=N[N:3]2C
bonds: formed C1-N3, C2-N4
barrier: 25 kcal/mol

reactant: CC(=O)OC([CH2:1]F)=[O:2].CO[CH:4]=[CH2:3]
product: CO[CH:4]([O:2]/C(OC(C)=O)=[CH:1]/F)[CH3:3]
bonds: broken C1-H5; formed O2-C4, H5-C3
barrier: 33 kcal/mol

reactant: CC(=O)OC([CH2:1]F)=[O:2].CO[CH:4]=[CH2:3]
product: CO[CH2:4][CH2:3][O:2]/C(OC(C)=O)=[CH:1]/F
bonds: broken C1-H5; formed O2-C3, H5-C4
barrier: 52 kcal/mol

reactant: CO[CH:4]=[CH2:3].O=C(CF)OC(=[O:1])[CH3:2]
product: CO[CH2:4][CH2:3][O:1]C(OC(=O)CF)=[CH2:2]
bonds: broken C2-H5; formed O1-C3, H5-C4
barrier: 54 kcal/mol

reactant: C(=[CH2:3])[O:4][CH3:5].CC(=O)O[C:1](CF)=[O:2]
product: CC(=O)O[C:1](CF)([O:2][CH3:5])[CH2:3]C=[O:4]
bonds: broken O4-C5; formed C1-C3, O2-C5
barrier: 59 kcal/mol

reactant: CO[CH:5]=[CH2:4].C[C:3](=O)[O:2]C(CS)=[O:1]
product: CO[CH:5]([O:1]C(CS)=[O:2])[CH2:4][C:3](C)=O
bonds: broken O2-C3; formed O1-C5, C3-C4
barrier: 29 kcal/mol

reactant: CC(=O)OC(=O)C[SH:1].CO[CH:3]=[CH2:2]
product: CO[CH:3]([S:1]CC(=O)OC(C)=O)[CH3:2]
bonds: broken S1-H4; formed S1-C3, H4-C2
barrier: 35 kcal/mol

reactant: CC(=O)OC([CH2:1]S)=[O:2].CO[CH:4]=[CH2:3]
product: CO[CH:4]([O:2]/C(OC(C)=O)=[CH:1]\S)[CH3:3]
bonds: broken C1-H5; formed O2-C4, H5-C3
barrier: 35 kcal/mol

reactant: CO[CH:4]=[CH2:3].O=C(CCl)OC(=[O:1])[CH3:2]
product: CO[CH:4]([O:1]C(OC(=O)CCl)=[CH2:2])[CH3:3]
bonds: broken C2-H5; formed O1-C4, H5-C3
barrier: 38 kcal/mol

reactant: CC(=O)OC([CH3:1])=[O:2].CO[CH:4]=[CH2:3]
product: CO[CH2:4][CH2:3][O:2]C(OC(C)=O)=[CH2:1]
bonds: broken C1-H5; formed O2-C3, H5-C4
barrier: 50 kcal/mol

reactant: CC(=O)OC(=O)C[CH2:1]C=[CH2:2].CO[CH:4]=[CH2:3]
product: CO[CH:4]([CH2:2]/C=[CH:1]/CC(=O)OC(C)=O)[CH3:3]
bonds: broken C1-H5; formed C2-C4, H5-C3
barrier: 40 kcal/mol

reactant: C=CCCC(=O)OC(=[O:1])[CH3:2].CO[CH:4]=[CH2:3]
product: C=CCCC(=O)OC([O:1][CH2:3][CH2:4]OC)=[CH2:2]
bonds: broken C2-H5; formed O1-C3, H5-C4
barrier: 55 kcal/mol

reactant: CO[CH:4]=[CH2:3].O=C(CC(F)F)OC(=[O:1])[CH3:2]
product: CO[CH:4]([O:1]C(OC(=O)CC(F)F)=[CH2:2])[CH3:3]
bonds: broken C2-H5; formed O1-C4, H5-C3
barrier: 37 kcal/mol